Computed reactions, easiest found (electronic energies, gas phase; reactants and products apart; closed-shell steps only; machine-learned potential, ±0.8 kcal/mol)

Start: C=CCC(Cl)(Br)/C(O)=C/CCl
1. C=CCC(Cl)(Br)C(=O)C=C.Cl; Ea = 28.3 kcal/mol, ΔE = 8.1 kcal/mol
2. Br.C=C/C=C(Cl)/C(O)=C/CCl; Ea = 37.7 kcal/mol, ΔE = 8.1 kcal/mol
3. C[C@@H]1C[C@](Cl)(Br)C(=O)[C@@H]1CCl; Ea = 41.4 kcal/mol, ΔE = -27.6 kcal/mol
4. C=CCC(CCl)/C(O)=C(/Cl)Br; Ea = 43.9 kcal/mol, ΔE = -0.1 kcal/mol
5. O=C1[C@@H](CCl)CCC[C@@]1(Cl)Br; Ea = 46.1 kcal/mol, ΔE = -31.3 kcal/mol
6. O=C1[C@@H](CCl)CCC[C@]1(Cl)Br; Ea = 46.8 kcal/mol, ΔE = -31.9 kcal/mol
7. C[C@@H]1C[C@](Cl)(Br)/C(=C/CCl)O1; Ea = 53.4 kcal/mol, ΔE = -13.9 kcal/mol
Start: CNNC(C)C.CSN(C)C=O
1. CNN(C(C)C)C(O)N(C)SC; Ea = 43.0 kcal/mol, ΔE = 3.6 kcal/mol
2. CSN(C)C(O)CNNC(C)C; Ea = 83.7 kcal/mol, ΔE = -1.1 kcal/mol